[3,3] sigmatropic shift, calculated barrier (electronic energies, gas phase; closed-shell steps only; ±3 kJ/mol)

barrier in kJ/mol
CO/C(C)=C(/C)COC=S | C=C(C)C(C)(OC)SC=O | 92
C#CC(N=C=C)OC=O | C#C/C=N/C(=C)OC=O | 126
C=C[C@H]1OC=CC[C@@H]1O | O=C[C@H]1CC=C[C@@H](O)C1 | 158
CC1=COC/C(=C\O)C1 | C=C1C[C@](C)(C=O)[C@@H]1O | 174
C=CC(C)/C(C=O)=N/O | C/C=C/COC=C=NO | 276
O=C(F)C1(F)CC=CC1 | C=CC1CC(F)=C(F)O1 | 326